[R]C(C)Br with cyanomethanide (hydrogen transfer between molecules): calculated barriers for 8 substituents R (gas phase, electronic energies; relative to the pair in contact; products in contact; lowest routes found)

R = fluoromethyl: CC(Br)CF.[CH2-]C#N → CC#N.C[C-](Br)CF

barrier, reaction energy (kcal/mol)
- 4-aminophenyl  25.3 ± 1.0  14.7 ± 1.0
- allyl  21.0 ± 0.6  17.2 ± 0.7
- acetyl  11.0 ± 0.6  -11.1 ± 0.6
- H  19.6 ± 0.4  16.2 ± 0.4
- methoxycarbonyl  6.1 ± 0.7  -10.6 ± 0.7
- fluoromethyl  12.8 ± 0.6  6.4 ± 0.6
- chloromethyl  17.6 ± 0.6  11.5 ± 0.6
- nitro  1.0 ± 0.6  -21.7 ± 0.7